Isomers, calculated energies in kcal/mol (electronic energies, gas phase; best shapes found; from a machine-learned potential, ±0.4 kcal/mol)

CC(=S)P(C)O < C=C(S)P(C)O < C=C(O)P(C)S < C=C1S[PH]1(C)O
0.0, 4.9, 9.8, 15.7

C#CCC(F)C(=O)O < CC1=CO/C(=C/F)O1 < C=C=CO/C(O)=C/F
0.0, 13.0, 41.2

N/C=C\C=C=O < N/C=C/C=C=O < NC1C=CC1=O < NC1[C@H]2C(=O)[C@H]12 < N[C@@H]1C2=C(O)[C@@H]21
0.0, 1.4, 6.0, 27.6, 61.5

BOC(C)CSC1=CSSS1 < BOC(C)C/[S+]=C(\C=S)S[S-] < BO[C@H](C)CS[C@@H]1[C]SSS1
0.0, 18.1, 31.5